Isomers by computed energy, kcal/mol (gas phase, no zero-point energy; best shapes found; machine-learned potential, ±0.6 kcal/mol)

CC/C(S)=C(/C)C#N < CCC(=S)C(C)=C=N < C/C=C(/S)C(C)=C=N < CC(=C=N)C1(S)CC1
0, 19, 29, 37

CSC1=C(C)NNC1C < CS[C@@H]1C(C)=[NH+][N-][C@@H]1C < CSC1=C(C)[N-][NH2+]C1C
0, 15, 22

Nc1cc(=S)cc(P)s1 < N=c1cc(S)cc(P)s1 < NC1=C=C(S)C=C(P)S1
0, 6, 41

C[C@H]1CO[C@@](C)(F)[C@H]1C < C[C@@H]1[C@H](F)COC[C@@H]1C < C=C(F)[C@@H](C)[C@@H](C)CO
0, 12, 23